Computed reactions, easiest found (electronic energies, gas phase; products apart; closed-shell steps only)

# C[C@H](F)[C@](C)(O)CCl
→ C=CC(C)(O)CCl.F: barrier 60.1 ± 0.6 kcal/mol   reaction energy 17.2 ± 0.6 kcal/mol  (loss of hydrogen fluoride)
→ CC(C)C(=O)CCl.F: barrier 68.8 ± 0.6 kcal/mol   reaction energy 6.5 ± 0.6 kcal/mol  (loss of hydrogen fluoride)
→ C=C(CCl)C(C)F.O: barrier 76.7 ± 0.6 kcal/mol   reaction energy 18.5 ± 0.6 kcal/mol  (loss of water)
→ CC(=O)C(C)F.CCl: barrier 95.2 ± 0.6 kcal/mol   reaction energy 14.7 ± 0.6 kcal/mol  (loss of chloromethane)
→ C/C(O)=C/Cl.CCF: barrier 114.1 ± 0.6 kcal/mol   reaction energy 23.0 ± 0.6 kcal/mol

* * *

# C=CC(=S)C(=C)C1CN1
→ C=CC(=S)C(=C)[CH-][NH+]=C: barrier 40.2 ± 0.6 kcal/mol   reaction energy 15.4 ± 0.7 kcal/mol  (ring opening)
→ C=CC(=S)/C(C)=C/C=N: barrier 57.2 ± 2.1 kcal/mol   reaction energy -19.6 ± 0.6 kcal/mol
→ C=C/C([S-])=C(\C)C1C=[NH+]1: barrier 67.2 ± 2.1 kcal/mol   reaction energy 55.5 ± 2.1 kcal/mol  ([1,4] hydrogen shift)
→ C=C/C([S-])=C(/C)C1C=[NH+]1: barrier 67.6 ± 2.1 kcal/mol   reaction energy 45.6 ± 2.1 kcal/mol  ([1,4] hydrogen shift)
→ C=CC(=S)C(=C)CN=C: barrier 72.4 ± 0.6 kcal/mol   reaction energy -7.4 ± 0.6 kcal/mol
→ C=C1C(=S)[C@H](C)[C@@H]2N[C@H]12: barrier 80.0 ± 2.1 kcal/mol   reaction energy -21.7 ± 0.6 kcal/mol
→ C#CC1CN1.CC=C=S: barrier 82.1 ± 0.6 kcal/mol   reaction energy 44.4 ± 0.6 kcal/mol

* * *

# SC1OCNS1
→ OCNSC=S: barrier 41.9 ± 0.4 kcal/mol   reaction energy 2.7 ± 0.4 kcal/mol
→ S=COCNS: barrier 43.4 ± 0.4 kcal/mol   reaction energy 4.7 ± 0.4 kcal/mol
→ NCOC(=S)S: barrier 74.2 ± 0.4 kcal/mol   reaction energy -13.9 ± 0.4 kcal/mol

* * *

# C=N[C@]1(S)CN[C@H]1O
→ C=[NH+][C@]1([S-])CN[C@H]1O: barrier 33.1 ± 0.6 kcal/mol   reaction energy 20.0 ± 0.6 kcal/mol  ([1,3] hydrogen shift)
→ C/N=C(\S)CNC=O: barrier 53.7 ± 0.6 kcal/mol   reaction energy -34.0 ± 0.6 kcal/mol
→ C=NC(=S)C(O)NC: barrier 65.0 ± 0.6 kcal/mol   reaction energy -6.9 ± 0.6 kcal/mol
→ C=NC1(S)C=NC1.O: barrier 67.7 ± 0.6 kcal/mol   reaction energy 19.5 ± 0.6 kcal/mol  (loss of water)
→ C=NC(S)(C=O)CN: barrier 72.0 ± 0.6 kcal/mol   reaction energy -10.6 ± 0.6 kcal/mol